Isomers, calculated energies in kcal/mol (gas phase, electronic energies; best shapes found)

isomer,energy
O=C=CC=C1CC1,0.0
O=C=C1CC12CC2,16.3 ± 0.3
O=C=CCC1=CC1,18.2 ± 0.3
O=C1CCC2=C1C2,18.4 ± 0.3
C=C1C(=O)C12CC2,24.7 ± 0.3
OC#CCC1=CC1,48.5 ± 0.3

isomer,energy
CC(C)(F)/C(F)=C/Br,0.0
CC(C)(F)/C=C(\F)Br,3.4 ± 0.6
CC(C)=C(F)C(F)Br,3.5 ± 0.6
C[C@]1(F)C[C@@]1(F)CBr,9.5 ± 0.6
CC1(C)C(Br)C1(F)F,9.6 ± 0.6

isomer,energy
CC(=O)/C=C/C#N,0.0
C=C(O)/C=C/C#N,7.3 ± 0.5
N#CCC1CC1=O,26.8 ± 0.5
C=C=NCC=C=O,37.0 ± 0.5

isomer,energy
C=C(CC)C(C)(N)C(C)(C)Br,0.0
C/C=C(\C)C(C)(N)C(C)(C)Br,2.1 ± 0.8
CC[C@]1(C)N[C@@]1(C)C(C)(C)Br,10.8 ± 0.8

isomer,energy
CC(Cl)C(=O)F,0.0
CC(F)C(=O)Cl,6.9 ± 0.4
CC(=O)C(F)Cl,13.8 ± 0.4
C=CC(O)(F)Cl,18.4 ± 0.4
C[C@H]1O[C@@]1(F)Cl,32.5 ± 0.4

isomer,energy
C[C@H]1[C@H](CO)[C@H]1C(=O)S,0.0
C=CC(CO)CC(O)=S,0.1 ± 0.6
C[C@H]1[C@@H](CO)[C@@H]1C(O)=S,2.2 ± 0.6
C=CC(/C=C(\O)S)CO,14.8 ± 0.6
C[C@H]1OC[C@@H]1/C=C(\O)S,20.4 ± 0.6